Isomers by computed energy, eV (gas phase, electronic energies; best shapes found; ±0.02 eV)

CC(=N)CSC(C)=O  0.00
C=C(N)CSC(C)=O  0.12
C=C1OC(C)(N)CS1  0.29
C=C(O)SCC(C)=N  0.78
C=C(O)S/C=C(\C)N  0.91
C=C(OC(C)=N)SC  0.96

CC(=O)C(C)CN  0.00
CC(CN)CC=O  0.28
C/C(=C\CO)CN  0.81
C[C@H](CN)[C@@H]1CO1  1.27
C[C-](C[NH3+])C1CO1  4.01